Easiest reactions found, calculated (electronic energies, gas phase; reactants and products apart; closed-shell steps only; from a machine-learned potential)

reaction, barrier, reaction energy (kcal/mol)
CN1N[C@@H](S)N2OC[C@@]12Br>>CN(N)C1(Br)CON1C=S  38.1 ± 0.7  +1.4 ± 0.8
CN1N[C@@H](S)N2OC[C@@]12Br>>C/N=C(\Br)C[OH+][N-]C(=N)S  116.5 ± 0.7  +15.2 ± 0.7
C=C[C@@H](CO)C[C@H](C)CC>>C/C=C/CC(C)CC.C=O  44.6 ± 0.4  +16.3 ± 0.4
C=C[C@@H](CO)C[C@H](C)CC>>C/C=C\CC(C)CC.C=O  46.8 ± 0.4  +17.1 ± 0.4
C=C[C@@H](CO)C[C@H](C)CC>>C=CC(=C)CC(C)CC.O  72.5 ± 0.4  +5.8 ± 0.4
C=C[C@@H](CO)C[C@H](C)CC>>CC[C@@H]1C[C@H](CO)[C@H](C)C1  74.7 ± 2.0  -16.9 ± 0.4
C=C[C@@H](CO)C[C@H](C)CC>>CC[C@@H](C)C[C@H]1CCOC1  76.6 ± 0.4  -9.4 ± 0.4
C=C[C@@H](CO)C[C@H](C)CC>>C=CCCC(C)CC.C=O  93.4 ± 0.4  +19.3 ± 0.4
C=C[C@@H](CO)C[C@H](C)CC>>C[C@@H]1CCCC[C@@H](CO)C1  103.4 ± 0.4  -16.5 ± 0.4
C=C[C@@H](CO)C[C@H](C)CC>>C/C=C/C.C=CC(C)CO  115.2 ± 0.4  +19.5 ± 0.4
CC/C=C(C)/C(C)=C(/C)O>>CCC/C(C)=C(/C)C(C)=O  24.7 ± 0.4  -7.3 ± 0.4
CC/C=C(C)/C(C)=C(/C)O>>CC/C=C(\C)C(C)C(C)=O  63.0 ± 0.4  -7.8 ± 0.4
CC/C=C(C)/C(C)=C(/C)O>>C=C(O)/C(C)=C(/C)CCC  68.8 ± 0.4  +4.1 ± 0.4
CC/C=C(C)/C(C)=C(/C)O>>C.CCC=C=C(C)C(C)=O  75.3 ± 0.5  +18.6 ± 0.4
OC1=C(S)N=CC1>>OC1=CCN=C1S  30.3 ± 0.5  -6.3 ± 0.5
OC1=C(S)N=CC1>>OC1C=CN=C1S  32.4 ± 0.5  +2.2 ± 0.5
OC1=C(S)N=CC1>>OC1=C([S-])[NH+]=CC1  35.2 ± 0.5  +10.3 ± 0.5
OC1=C(S)N=CC1>>O=C1CC=NC1S  64.6 ± 0.5  -7.2 ± 0.5
OC1=C(S)N=CC1>>O=C1CCN=C1S  85.6 ± 0.5  -15.8 ± 0.5
CC1[BH-]2NCC[S+]21>>CC1BNCCS1  4.3 ± 0.5  -20.9 ± 0.5
C=Cc1cc(=O)so1.NC1NN=CO1>>C[C@@H](c1cc(=O)so1)[C@@H]1N=N[C@@H](N)O1  33.5 ± 1.0  -19.1 ± 1.0
CC[C@@H]1OC2=NC(Br)=C[C@H]1O2>>CCC1C=CC(Br)=NC(=O)O1  11.4 ± 0.8  -56.4 ± 0.8
CC[C@@H]1OC2=NC(Br)=C[C@H]1O2>>CC[C@@H]1O[C@]12N=C(Br)C=CO2  23.1 ± 0.8  -31.4 ± 0.8
CC[C@@H]1OC2=NC(Br)=C[C@H]1O2>>C/C=C/C1C=C(Br)NC(=O)O1  23.5 ± 0.8  -61.4 ± 0.8
CC[C@@H]1OC2=NC(Br)=C[C@H]1O2>>CC[C@@H]1O[C@]23N=C(Br)C[C@]12O3  64.6 ± 0.8  +3.9 ± 0.8
C=NCONC#CC>>C=NC=O.CC=C=N  20.9 ± 0.6  -46.0 ± 0.6
C=NCONC#CC>>CC1=C=NOCNC1  35.2 ± 0.6  -14.9 ± 0.6
C=NCONC#CC>>C=C=C=N.C=NCO  66.7 ± 0.6  -15.9 ± 0.6
CCS/C(=C\O)CC>>C=C.CCC(=S)CO  57.5 ± 0.6  +27.4 ± 0.6
CCS/C(=C\O)CC>>CCSC(C=O)CC  62.8 ± 0.6  -3.5 ± 0.6
CCS/C(=C\O)CC>>CC.CCC(=S)C=O  66.6 ± 0.6  +15.4 ± 0.6
NC1(C(=O)Cl)COCCN1>>N=C(COCCN)C(=O)Cl  55.2 ± 0.7  +13.7 ± 0.7
NC1(C(=O)Cl)COCCN1>>N.O=C(Cl)C1=NCCOC1  57.9 ± 0.7  +12.9 ± 0.7
NC1(C(=O)Cl)COCCN1>>Cl.NC1=NCCOC1.[C-]#[O+]  58.4 ± 0.7  +12.7 ± 0.7
NC1(C(=O)Cl)COCCN1>>N[C@@]12COCCN1[C@]2(O)Cl  64.7 ± 0.7  +27.4 ± 0.7
NC1(C(=O)Cl)COCCN1>>O[C@@]1(Cl)N[C@@]12COCCN2  65.9 ± 0.7  +26.9 ± 0.7
NC1(C(=O)Cl)COCCN1>>Cl.O=C[C@@]12NCCO[C@@H]1N2  68.0 ± 0.8  +33.5 ± 0.7
NC1(C(=O)Cl)COCCN1>>C=CNC(N)(CO)C(=O)Cl  85.3 ± 0.7  +6.9 ± 0.7
NC1(C(=O)Cl)COCCN1>>C=NC(N)(COC)C(=O)Cl  113.5 ± 0.7  +20.1 ± 0.7
NCO[C@@H]1O[C@@H]2C[C@]12O>>NCO/C=C(\O)CC=O  36.6 ± 0.7  -31.8 ± 0.6
NCO[C@@H]1O[C@@H]2C[C@]12O>>C[C@H]1O[C@@H](OCN)C1=O  74.1 ± 0.7  -27.4 ± 0.6
NCO[C@@H]1O[C@@H]2C[C@]12O>>NCOCOC1CC1=O  90.0 ± 0.7  +4.4 ± 0.6
C=C(CC)CC(=O)C#CCl>>C=C1CCC(Cl)=C=C(O)C1  80.0 ± 0.7  -9.3 ± 0.7